Isomers by computed energy, kJ/mol (electronic energies, gas phase; best shapes found)

isomer,energy
C=CC/C=C/CF,0
C=CC/C=C\CF,7 ± 2
C[C@H]1C[C@H]1/C=C\F,15 ± 2

---

isomer,energy
CC(=O)C(C)C(=O)Cl,0
C=C(O)C(C)C(=O)Cl,43 ± 2
C=C(O)C(=O)C(C)Cl,57 ± 2
C[C@H]1C(=O)C[C@]1(O)Cl,78 ± 2
C=C(O)/C(C)=C(\O)Cl,96 ± 2
C=C1O[C@](O)(Cl)[C@H]1C,120 ± 2

---

isomer,energy
C[Si](C)(C)/C=C/C/C=C\C=O,0
CC(C=C=O)/C=C/[Si](C)(C)C,0
C[Si](C)(C)C/C=C\CC=C=O,3 ± 3
C[Si](C)(C)/C=C/[C@H]1C[C@H]1C=O,14 ± 3
C[Si](C)(C)C=C=CC/C=C/O,71 ± 3
C[Si](C)(C)/C=C/C1C/C1=C\O,105 ± 3

---

isomer,energy
C=CC(C=C)ON=O,0
C=C[C@H]1C[C@@H]1[N+](=O)[O-],4 ± 2
C=CC1C=[N+]([O-])OC1,7 ± 2
C=CC1C/C1=[N+](\[O-])O,131 ± 2

---

isomer,energy
CC(C)(C)OC(=O)F,0
CC(C)(O)CC(=O)F,10 ± 2
CC1(C)CC(O)(F)O1,75 ± 2

---

isomer,energy
NC/C=C1/SC1=O,0
NCC#CC(=O)S,9 ± 2
NCC(S)=C=C=O,12 ± 2
NCC#CC(O)=S,21 ± 2
NCC1=C(S)C1=O,44 ± 2
NC=C=C=C(O)S,90 ± 2
OC(S)=C=C1CN1,164 ± 2

---

isomer,energy
CCCN=N,0
NN1CCC1,59 ± 1
[NH3+]N1[CH-]CC1,366 ± 1

---

isomer,energy
C#C/C=C/CC/C=C/F,0
C#C/C=C/[C@H]1C[C@H]1CF,20 ± 3
C#CC=C=CC(C)CF,45 ± 3

---

isomer,energy
C#CC1=C(C=N)C1,0
C#CC1=CC/1=C/N,54 ± 2
C1=CNC=C2CC=12,65 ± 2
C=C=C1CC12C=N2,89 ± 2

---

isomer,energy
C[C@]1(Cl)C(N=S)=C(Br)C[C@H]1N,0
NC1CC(Br)=C2[N-][SH+]CC21Cl,39 ± 9
C=C(Cl)C(N)CC(Br)=C=NS,77 ± 9
C/C(Br)=C(/N=S)C(C)(Cl)C=N,101 ± 9